Computed activation energies (gas phase, electronic energies; relative to separate molecules; from a machine-learned potential, ±0.8 kcal/mol)

COC(=O)OC[SiH3].c1ccoc1

| product | barrier (kcal/mol) | kind |
|---|---|---|
| COC(=O)OC[SiH2]C1C=CCO1 | 37.4 | addition |
| COC(=O)O[C@@H]([SiH3])[C@H]1C=CCO1 | 60.1 | addition |
| CO[C@@]1(O[SiH3])OC[C@H]2C=CO[C@H]21 | 63.1 |  |
| COC(=O)O[C@@H]([SiH3])[C@@H]1C=CCO1 | 63.3 | addition |
| COC(=O)OC[SiH2]C1C=COC1 | 65.5 | addition |
| COC(=O)OC[SiH2]C/C=C\C=O | 66.2 |  |
| O=C(OC[SiH3])OCC1C=CCO1 | 68.5 | addition |